Isomers by computed energy, kcal/mol (gas phase, no zero-point energy; best shapes found; ±0.8 kcal/mol)

isomer,energy
COC(=O)C(Cl)N(N)C(C)=S,0.0
C=C(S)N(N)C(Cl)C(=O)OC,17.2
C=C1S[C@](O)(OC)[C@H](Cl)N1N,20.6